Calculated start, saddle point and product (gas phase, electronic energies; from a machine-learned potential, ±3 kJ/mol)

O=C1CC(=C=S)CO1 → C=C1CC(=O)OC1=S ([3,3] sigmatropic shift)

Start (Å)
O 0.6 1.4 2.4
C 0.2 0.8 1.5
C 1.1 0.1 0.4
C 0.1 -0.3 -0.6
C 0.3 -0.6 -1.9
S 0.5 -1.0 -3.4
C -1.3 -0.3 0.0
O -1.1 0.5 1.2
H 1.8 0.9 -0.0
H 1.6 -0.7 0.8
H -2.0 0.2 -0.6
H -1.6 -1.2 0.3

Saddle point (Å), 227 kJ/mol above the start
O 0.9 2.1 0.9
C 0.3 1.1 1.2
C 0.9 -0.2 0.6
C -0.0 -0.5 -0.5
C 0.3 0.1 -1.7
S 0.7 0.9 -3.0
C -1.3 -1.0 -0.4
O -0.8 0.9 1.8
H 1.9 -0.0 0.3
H 0.9 -1.0 1.3
H -2.0 -1.0 -1.1
H -1.5 -1.5 0.6

Product (Å), -62 kJ/mol from the start
O 0.2 1.9 0.1
C 0.4 1.2 1.3
C 0.2 -0.3 1.1
C -0.1 -0.4 -0.4
C -0.1 1.0 -0.9
S -0.4 1.6 -2.4
C -0.4 -1.4 -1.1
O 0.7 1.7 2.3
H 1.1 -0.9 1.3
H -0.6 -0.7 1.7
H -0.6 -1.3 -2.2
H -0.4 -2.4 -0.7

Bond lengths, start to saddle to product (Å; atoms in order): C7–O8 1.43, 2.91, 4.82; O1–C5 4.75, 3.33, 1.37


CCC1(N)SCC=C=C1F → C#C/C(F)=C(/N)CC.C=S (retro-[4+2] cycloaddition)

Start (Å)
C 0.5 -2.1 0.8
C -0.0 -1.2 -0.3
C -0.8 -0.0 0.2
N -1.8 -0.4 1.1
S 0.3 1.2 1.1
C 1.4 1.9 -0.3
C 0.9 1.6 -1.7
C -0.4 1.3 -1.8
C -1.3 0.9 -0.9
F -2.5 1.4 -0.7
H -0.3 -2.6 1.4
H 1.2 -2.9 0.4
H 1.1 -1.5 1.5
H -0.7 -1.8 -0.9
H 0.8 -0.9 -0.9
H -2.4 0.4 1.4
H -1.5 -0.9 1.9
H 2.4 1.4 -0.2
H 1.5 3.0 -0.1
H 1.6 1.6 -2.5

Saddle point (Å), 114 kJ/mol above the start
C 0.4 -2.1 0.9
C -0.1 -1.3 -0.3
C -1.1 -0.3 0.0
N -2.0 -0.5 0.9
S 0.8 1.4 1.2
C 1.7 2.1 -0.0
C 0.9 1.7 -1.9
C -0.3 1.3 -1.7
C -1.2 0.9 -0.8
F -2.3 1.7 -0.5
H -0.4 -2.7 1.4
H 1.1 -2.9 0.6
H 0.8 -1.5 1.7
H -0.6 -2.0 -1.0
H 0.7 -0.9 -0.8
H -2.6 0.2 1.2
H -1.8 -1.2 1.7
H 2.6 1.5 -0.3
H 1.7 3.1 -0.2
H 1.6 1.9 -2.7

Product (Å), 71 kJ/mol from the start
C 0.4 -2.1 0.8
C -0.2 -1.5 -0.5
C -1.2 -0.4 -0.2
N -2.3 -0.7 0.6
S 0.9 1.6 2.0
C 1.8 2.3 0.9
C 0.9 1.7 -2.3
C -0.0 1.3 -1.6
C -1.0 0.8 -0.7
F -2.0 1.8 -0.4
H -0.3 -2.5 1.4
H 1.2 -2.9 0.5
H 1.0 -1.3 1.3
H -0.8 -2.3 -1.0
H 0.5 -1.1 -1.2
H -2.8 0.1 0.9
H -2.1 -1.4 1.3
H 2.7 1.9 0.5
H 1.6 3.3 0.5
H 1.6 2.0 -3.0

Changing bonds at start, saddle and product (Å; atoms numbered as listed): C3–S5 1.92, 2.86, 3.66; C6–C7 1.52, 2.10, 3.41


CC[C@@H]1C[C@]1(F)Cl → C=C(F)C(Cl)CC

Start (Å)
C -1.6 -1.1 0.7
C -0.1 -0.6 0.9
C 0.5 -0.1 -0.4
C 1.7 0.8 -0.4
C 0.3 1.3 -0.8
F 0.2 1.5 -2.2
Cl -0.6 2.4 0.1
H -2.2 -0.2 0.4
H -2.0 -1.5 1.6
H -1.6 -1.8 -0.1
H -0.0 0.1 1.6
H 0.5 -1.5 1.2
H 0.5 -0.8 -1.2
H 2.0 1.2 0.6
H 2.4 0.7 -1.2

Saddle point (Å), 221 kJ/mol above the start
C -1.6 -1.0 0.9
C -0.1 -0.7 0.7
C 0.1 -0.3 -0.7
C 1.9 1.2 -0.3
C 0.7 0.9 -1.0
F 0.8 1.2 -2.3
Cl -0.9 2.3 -0.4
H -2.2 -0.1 0.8
H -1.8 -1.4 1.9
H -2.0 -1.8 0.2
H 0.2 -0.0 1.4
H 0.4 -1.7 0.9
H -0.2 -0.9 -1.5
H 2.0 1.0 0.8
H 2.7 1.7 -0.8

Product (Å), -43 kJ/mol from the start
C -1.6 -1.0 1.1
C -0.3 -0.4 0.7
C -0.3 0.3 -0.7
C 2.2 0.9 -0.4
C 1.1 0.7 -1.1
F 1.1 1.1 -2.4
Cl -1.4 1.6 -0.8
H -2.4 -0.2 1.1
H -1.6 -1.5 2.0
H -1.9 -1.7 0.3
H -0.0 0.4 1.5
H 0.5 -1.1 0.8
H -0.6 -0.5 -1.4
H 2.2 0.6 0.7
H 3.1 1.2 -0.8

Changing bonds at start, saddle and product (Å; atoms numbered as listed): C3–C4 1.53, 2.37, 2.54; C5–Cl7 1.74, 2.23, 2.67; C3–Cl7 2.82, 2.76, 1.80